Isomers, calculated energies in kcal/mol (electronic energies, gas phase; best shapes found; from a machine-learned potential, ±0.6 kcal/mol)

| isomer | energy |
|---|---|
| C=C1CCCC([SiH3])C1 | 0.0 |
| C=CC1CC(C)(C)[SiH2]1 | 15.7 |
| C=CC([SiH3])CC(=C)C | 20.2 |
| C=C(C)C[C@H]1[SiH2][C@H]1C | 29.9 |

---

| isomer | energy |
|---|---|
| CC1CNCC(=C=S)C1 | 0.0 |
| C=C(C=S)CC(C)C=N | 5.4 |
| C[C@H]1CNC[C@@H]2C(=S)[C@H]12 | 17.2 |
| C=NCC(=C=S)CCC | 18.6 |
| CC1CC#CSCNC1 | 25.8 |